Calculated reactions (gas phase, no zero-point energy; closed-shell steps only)

{
  "reactant": "BC1(C)OOOC1=C=S",
  "reactions_kcal_mol": [
    {
      "product": "BC(C)(O[O-])C(=O)C#[S+]",
      "barrier": 4.0,
      "error": 0.7,
      "type": "ring opening"
    }
  ]
}

{
  "reactant": "CCC[C@H]1CC(=N)[C@@H](N)O1",
  "reactions_kcal_mol": [
    {
      "product": "CCCC(O)CC(=N)C=N",
      "barrier": 57.9,
      "error": 0.7
    },
    {
      "product": "CC/C=C/CC(=N)C(N)O",
      "barrier": 70.7,
      "error": 0.7
    },
    {
      "product": "CCCC(N)CC(=N)C=O",
      "barrier": 74.1,
      "error": 0.7
    },
    {
      "product": "CCC[C@H](O)/C=C1/N[C@H]1N",
      "barrier": 81.2,
      "error": 0.7
    },
    {
      "product": "C[C@H]1C[C@H]2C[C@]1(N)[C@@H](N)O2",
      "barrier": 89.8,
      "error": 0.7
    }
  ]
}

{
  "reactant": "CCCC(C)C",
  "reactions_kcal_mol": [
    {
      "product": "C=C.CC(C)C",
      "barrier": 94.0,
      "error": 2.0,
      "type": "loss of ethylene"
    },
    {
      "product": "C.C/C=C/CC",
      "barrier": 94.1,
      "error": 2.0,
      "type": "loss of methane"
    },
    {
      "product": "C.C=CCCC",
      "barrier": 94.9,
      "error": 2.0,
      "type": "loss of methane"
    },
    {
      "product": "CCCC1CC1.[H][H]",
      "barrier": 115.0,
      "error": 2.0,
      "type": "loss of hydrogen"
    },
    {
      "product": "C/C=C\\C(C)C.[H][H]",
      "barrier": 123.8,
      "error": 0.2,
      "type": "loss of hydrogen"
    }
  ]
}

{
  "reactant": "C/C(CC(Cl)C=O)=N\\O",
  "reactions_kcal_mol": [
    {
      "product": "C=C1C[C@H](Cl)[C@H](O)N1O",
      "barrier": 47.1,
      "error": 0.6
    },
    {
      "product": "CC1=C[C@H](Cl)[C@H](O)N1O",
      "barrier": 49.5,
      "error": 0.6
    },
    {
      "product": "C/C(CC(Cl)C=O)=[NH+]\\[O-]",
      "barrier": 57.7,
      "error": 0.6,
      "type": "[1,2] hydrogen shift"
    },
    {
      "product": "CC(/C=C/C=O)=N\\O.Cl",
      "barrier": 59.7,
      "error": 0.6,
      "type": "loss of hydrogen chloride"
    },
    {
      "product": "C/C(=C\\C(Cl)C=O)NO",
      "barrier": 66.7,
      "error": 0.6,
      "type": "[1,3] hydrogen shift"
    },
    {
      "product": "C/C(C/C(Cl)=C\\O)=N\\O",
      "barrier": 72.3,
      "error": 0.6,
      "type": "[1,3] hydrogen shift"
    }
  ]
}